Calculated reactions (gas phase, electronic energies; relative to separate molecules; closed-shell steps only)

{"reactant": "CCN[Si](C)(O)OC", "reactions_kj_mol": [{"product": "C.CCN[Si](=O)OC", "barrier": 252, "error": 2, "type": "loss of methane"}, {"product": "C=C.CO[Si](C)(N)O", "barrier": 309, "error": 2, "type": "loss of ethylene"}, {"product": "C.CC/N=[Si](\\O)OC", "barrier": 326, "error": 2, "type": "loss of methane"}, {"product": "C.CC/N=[Si](/O)OC", "barrier": 327, "error": 2, "type": "loss of methane"}, {"product": "C/C=N/[Si](C)(O)OC.[H][H]", "barrier": 436, "error": 2, "type": "loss of hydrogen"}]}

{"reactant": "COCC(N=S)NOC", "reactions_kj_mol": [{"product": "CO.COCC(=N)N=S", "barrier": 184, "error": 9, "type": "loss of methanol"}, {"product": "COC/C(=N\\S)NOC", "barrier": 200, "error": 9, "type": "[1,3] hydrogen shift"}]}

{"reactant": "O[C@]12C=N[C@H](C1)C2", "reactions_kj_mol": [{"product": "OC1=CN2CC2C1", "barrier": 150, "error": 9, "type": "[1,3] shift of a group"}, {"product": "CC1CC(=O)C=N1", "barrier": 302, "error": 2}, {"product": "C=NC1CC(=O)C1", "barrier": 340, "error": 2}]}

{"reactant": "CC[C@@H]1OC(=S)OC[C@H]1NC", "reactions_kj_mol": [{"product": "C/C=C/C(COC(=O)S)NC", "barrier": 179, "error": 3}, {"product": "CC/C=C(/COC(=O)S)NC", "barrier": 250, "error": 4}, {"product": "CCC1=CCOC(=S)O1.CN", "barrier": 285, "error": 3, "type": "loss of methylamine"}, {"product": "CCC(=O)C(COC=S)NC", "barrier": 309, "error": 3}, {"product": "CC[C@H](OC=S)[C@@H](C=O)NC", "barrier": 332, "error": 3}, {"product": "CN[C@@H]1COC(=S)CC[C@@H]1O", "barrier": 408, "error": 3}]}

{"reactant": "BC(N)(C#C)C(=O)/N=N/C", "reactions_kj_mol": [{"product": "C#CC1(N)[BH2-][N+](C)=NC1=O", "barrier": 19, "error": 3, "type": "ring closure (ring of 5)"}]}

{"reactant": "CSN1CCC(=O)C=N1", "reactions_kj_mol": [{"product": "C=S.O=C1CCN=NC1", "barrier": 225, "error": 3}, {"product": "C=C.CS/N=N/C=C=O", "barrier": 278, "error": 3, "type": "retro-[4+2] cycloaddition"}, {"product": "CSN1CC=C(O)C=N1", "barrier": 292, "error": 3, "type": "[1,3] hydrogen shift"}, {"product": "CSN1CCC(O)=C=N1", "barrier": 320, "error": 3, "type": "[1,3] hydrogen shift"}, {"product": "C=CC(=O)C/N=N/SC", "barrier": 372, "error": 3}]}

{"reactant": "C=C1O[C@@]2(C)C[C@@H]12", "reactions_kj_mol": [{"product": "C=C1CC=C(C)O1", "barrier": 212, "error": 1}]}

{"reactant": "C=C1OSC1=C.CN(C)BO", "reactions_kj_mol": [{"product": "C[C-]1[S+]2OC12CB(O)N(C)C", "barrier": 136, "error": 3}, {"product": "C=C1SO[BH-](O)[N+](C)(C)C1=C", "barrier": 154, "error": 3}, {"product": "C=C1SOC1COBN(C)C", "barrier": 277, "error": 3, "type": "addition"}]}

{"reactant": "C=C/C(CO)=N/O[SiH3]", "reactions_kj_mol": [{"product": "C/C=C(/CO)N1O[SiH2]1", "barrier": 198, "error": 2}, {"product": "C=C/C=N/O[SiH3].C=O", "barrier": 396, "error": 2, "type": "loss of formaldehyde"}]}

{"reactant": "CC(C=N)CN=S", "reactions_kj_mol": [{"product": "C=NSN/C=C\\C", "barrier": 82, "error": 9, "type": "[3,3] sigmatropic shift"}, {"product": "C=NSN/C=C/C", "barrier": 119, "error": 9, "type": "[3,3] sigmatropic shift"}, {"product": "C=CC=N.C=NS", "barrier": 156, "error": 9}, {"product": "CC1CN=[SH]C1=N", "barrier": 194, "error": 9}, {"product": "CC(C=N)/C=[NH+]/[S-]", "barrier": 207, "error": 9, "type": "[1,2] hydrogen shift"}, {"product": "CC(C=N)/C=N/S", "barrier": 222, "error": 9, "type": "[1,3] hydrogen shift"}, {"product": "C=NS.CC=C=N", "barrier": 226, "error": 9}, {"product": "CC1C=NSNC1", "barrier": 233, "error": 9}]}

{"reactant": "CON(SCO)C(O)(F)Cl", "reactions_kj_mol": [{"product": "CON(SCO)C(=O)F.Cl", "barrier": 54, "error": 3, "type": "loss of hydrogen chloride"}, {"product": "CON(SCO)C(=O)Cl.F", "barrier": 105, "error": 3, "type": "loss of hydrogen fluoride"}, {"product": "CO.O=C(F)N(Cl)SCO", "barrier": 120, "error": 3, "type": "loss of methanol"}, {"product": "C=O.CON(S)C(O)(F)Cl", "barrier": 224, "error": 3, "type": "loss of formaldehyde"}]}

{"reactant": "[O-]/C(=N/CS)OO", "reactions_kj_mol": [{"product": "O=C=NCOO.[SH-]", "barrier": 228, "error": 2}]}